Calculated reaction energies (gas phase, electronic energies; products apart; closed-shell steps only)

Start: C=C=C(/N=C/C)B(C)C
* C#C/C(=N\CC)B(C)C, ΔE 8.3 ± 0.6 kcal/mol  ([1,5] hydrogen shift)
* C=CN1C(C)=C1B(C)C, ΔE 32.2 ± 0.6 kcal/mol

---

Start: CCC[C@@H](C)[C@@]1(C)CO1
* CCC[C@@H](C)[C@H](C)C=O, ΔE -18.6 ± 0.4 kcal/mol
* C=C(CO)C(C)CCC, ΔE -7.1 ± 0.4 kcal/mol

---

Start: COCO/C(CO)=[S+]\C
* C=[O+]COC(CO)SC, ΔE 22.9 ± 0.6 kcal/mol  ([1,5] hydrogen shift)

---

Start: CC(O)(C(=O)Cl)N1OS1
* CC(O)(N=S=O)C(=O)Cl, ΔE -65.0 ± 0.6 kcal/mol  (ring opening)
* C[C@@]1(N2OS2)O[C@@]1(O)Cl, ΔE 23.9 ± 0.6 kcal/mol
* C[C@@]1(N2OS2)O[C@]1(O)Cl, ΔE 25.3 ± 0.6 kcal/mol

---

Start: O=C(O)C/C=C\CO
* C=CCCO.O=C=O, ΔE -6.5 ± 0.3 kcal/mol  (loss of carbon dioxide)
* C=C/C=C\C(=O)O.O, ΔE 5.6 ± 0.3 kcal/mol  (loss of water)
* C=C/C=C/C(=O)O.O, ΔE 4.2 ± 0.3 kcal/mol  (loss of water)
* O=C(O)CCC1CO1, ΔE 7.3 ± 0.3 kcal/mol
* OC/C=C\C=C(O)O, ΔE 20.1 ± 0.3 kcal/mol  ([1,3] hydrogen shift)

---

Start: NSC1=CN(N)CC(O)=C1
* C=C(O)/C=C(\C=N\N)SN, ΔE 4.5 ± 0.7 kcal/mol  (ring opening)
* NSC1=CC(O)=CN(N)C1, ΔE 3.1 ± 0.7 kcal/mol  ([1,5] hydrogen shift)
* CN(N)/C=C(\C=C=O)SN, ΔE 16.8 ± 0.7 kcal/mol

---

Start: CC(=O)CC1C[O+]1C(C)=O
* C=C(O)CC1C[O+]1C(C)=O, ΔE 12.0 ± 0.4 kcal/mol  ([1,3] hydrogen shift)

---

Start: N=C1OCCC(N=C=O)O1
* O=C1/N=C\CCOC(=O)N1, ΔE -8.5 ± 0.7 kcal/mol  ([3,3] sigmatropic shift)
* N#CO.N#COCCC=O, ΔE 49.8 ± 0.7 kcal/mol
* N#COCCC(O)N=C=O, ΔE 14.2 ± 0.7 kcal/mol
* N=C1OC=CCO1.N=C=O, ΔE 20.1 ± 0.7 kcal/mol  (loss of isocyanic acid)
* NC(=O)OC/C=C\N=C=O, ΔE -15.2 ± 0.7 kcal/mol
* C=CC(N=C=O)OC(N)=O, ΔE -15.1 ± 0.7 kcal/mol
* N=COCCC(=O)N=C=O, ΔE -6.0 ± 0.7 kcal/mol
* C=CC(N=C=O)OC(=N)O, ΔE 5.7 ± 0.7 kcal/mol

---

Start: COCC(O)/C=C\OC(F)(F)F
* COCC=C=COC(F)(F)F.O, ΔE 30.3 ± 0.8 kcal/mol  (loss of water)
* CO/C=C/C=C\OC(F)(F)F.O, ΔE 5.3 ± 0.8 kcal/mol  (loss of water)
* COCC(O)/C=C\F.O=C(F)F, ΔE 13.9 ± 0.8 kcal/mol
* COC[C@@H]1O[C@H]1COC(F)(F)F, ΔE 12.2 ± 0.8 kcal/mol
* C=COC(F)(F)F.COCC=O, ΔE 18.3 ± 0.8 kcal/mol

---

Start: NCSC(=C=O)CN
* C=N.NCC(=S)C=O, ΔE 22.7 ± 0.6 kcal/mol
* C=N.NCSC#CO, ΔE 54.9 ± 0.6 kcal/mol
* NCSC1CNC1=O, ΔE -14.5 ± 0.6 kcal/mol

---

Start: C=C(CO)C(O)F
* C=C(C=O)CO.F, ΔE 7.2 ± 0.5 kcal/mol  (loss of hydrogen fluoride)
* C[C@@]1([C@@H](O)F)CO1, ΔE 5.6 ± 0.5 kcal/mol
* C[C@@]1(CO)O[C@H]1F, ΔE 9.7 ± 0.5 kcal/mol
* OC[C@@]1(F)C[C@H]1O, ΔE 15.7 ± 0.5 kcal/mol
* C[C@@]1([C@H](O)F)CO1, ΔE 7.1 ± 0.5 kcal/mol
* OCC(=CF)CO, ΔE 9.8 ± 0.5 kcal/mol  ([1,3] shift of a group)
* C=CC(O)F.C=O, ΔE 21.8 ± 0.5 kcal/mol  (loss of formaldehyde)

---

Start: C=CC(CCl)SC#N
* S=C=NC/C=C/CCl, ΔE -4.0 ± 0.6 kcal/mol  ([3,3] sigmatropic shift)
* C=C/C=C\Cl.N=C=S, ΔE 12.1 ± 0.6 kcal/mol
* C=CC(CCl)N=C=S, ΔE -3.8 ± 0.6 kcal/mol  ([1,3] shift of a group)
* C=C/C=C\Cl.N#CS, ΔE 20.5 ± 0.6 kcal/mol
* C=C=CCCl.N=C=S, ΔE 26.7 ± 0.6 kcal/mol
* S=C=N[C@@H]1C[C@H]1CCl, ΔE 1.5 ± 0.6 kcal/mol
* C=CC(=C)SC#N.Cl, ΔE 14.0 ± 0.6 kcal/mol  (loss of hydrogen chloride)